Calculated reactions, lowest barriers found (gas phase, no zero-point energy; reactants and products apart; closed-shell steps only)

COC(C)(O)/C=C/NN
  CC(=O)/C=C/NN.CO   barrier 41.8 ± 0.6 kcal/mol, ΔE 4.9 ± 0.6 kcal/mol  (loss of methanol)
  COC(C)(O)C/C=N/N   barrier 61.1 ± 0.6 kcal/mol, ΔE -8.4 ± 0.6 kcal/mol  ([1,3] hydrogen shift)
  C=CNN.COC(C)=O   barrier 63.6 ± 0.6 kcal/mol, ΔE -2.1 ± 0.6 kcal/mol
  CC(O)=C=CNN.CO   barrier 77.1 ± 0.6 kcal/mol, ΔE 34.9 ± 0.6 kcal/mol  (loss of methanol)
  C.COC(=O)/C=C/NN   barrier 78.5 ± 0.6 kcal/mol, ΔE -10.3 ± 0.6 kcal/mol  (loss of methane)
CCS/C(Cl)=C(/N)CC
  C=C.CCC(N)C(=S)Cl   barrier 50.9 ± 0.6 kcal/mol, ΔE 29.3 ± 0.6 kcal/mol  (loss of ethylene)
  CC[C@@]1(Cl)S[C@@]1(N)CC   barrier 69.1 ± 0.7 kcal/mol, ΔE -0.2 ± 0.6 kcal/mol
  CCC(N)=C=S.CCCl   barrier 82.5 ± 0.6 kcal/mol, ΔE 32.3 ± 0.6 kcal/mol
  CCSC(Cl)C1(N)CC1   barrier 88.0 ± 2.1 kcal/mol, ΔE 13.9 ± 0.6 kcal/mol
N=C(CO)CO.N=C(O)O
  NC(CO)(CO)N=C(O)O   barrier 37.9 ± 0.7 kcal/mol, ΔE -21.3 ± 0.7 kcal/mol  (addition)
  N=C(CO)COC(=N)O.O   barrier 63.4 ± 0.7 kcal/mol, ΔE -0.1 ± 0.7 kcal/mol
C=NC[C@@H]1C=N[C@@]1(F)Cl
  C=NC/C=C/N=C(\F)Cl   barrier 40.4 ± 0.6 kcal/mol, ΔE -6.7 ± 0.6 kcal/mol  (ring opening)
  C=NC/C=C\N=C(\F)Cl   barrier 41.6 ± 0.7 kcal/mol, ΔE -8.7 ± 0.6 kcal/mol  (ring opening)
  C=NCN1C=CC1(F)Cl   barrier 51.6 ± 0.6 kcal/mol, ΔE 13.9 ± 0.6 kcal/mol  ([3,3] sigmatropic shift)
  F[C@]1(Cl)[C@@H]2CN=CN1C2   barrier 73.3 ± 0.6 kcal/mol, ΔE -9.6 ± 0.6 kcal/mol
  [C-]#[N+]C(F)(Cl)CCN=C   barrier 74.2 ± 0.6 kcal/mol, ΔE -0.7 ± 0.6 kcal/mol
  C=N/C=C\C(F)(Cl)N=C   barrier 75.1 ± 0.7 kcal/mol, ΔE -1.2 ± 0.6 kcal/mol
  F[C@]1(Cl)[C@@H]2C=NCN1C2   barrier 80.6 ± 0.7 kcal/mol, ΔE -10.3 ± 0.6 kcal/mol
  C#N.C=NC/C=C(\F)Cl   barrier 80.7 ± 0.6 kcal/mol, ΔE 6.3 ± 0.6 kcal/mol  (retro-[2+2] cycloaddition)
Sn1nn[nH][nH][nH]1
  N=[NH+]/N=N\N([NH-])S   barrier 11.1 ± 0.5 kcal/mol, ΔE 1.3 ± 0.7 kcal/mol  (ring opening)
  N=NNN/N=N/S   barrier 25.6 ± 0.6 kcal/mol, ΔE -29.3 ± 0.6 kcal/mol
  N=NNN(S)N=N   barrier 29.7 ± 0.7 kcal/mol, ΔE -24.1 ± 0.6 kcal/mol
  [S-]N1N=NNN[NH2+]1   barrier 35.4 ± 0.5 kcal/mol, ΔE 17.8 ± 0.5 kcal/mol  ([1,3] hydrogen shift)
C=C/N=C(\Br)C(C)CCl
  Br.C=CN=C=C(C)CCl   barrier 42.0 ± 0.6 kcal/mol, ΔE 33.3 ± 0.7 kcal/mol  (loss of hydrogen bromide)
  C=C/N=C(\Br)C(=C)C.Cl   barrier 62.2 ± 0.6 kcal/mol, ΔE 15.6 ± 0.6 kcal/mol  (loss of hydrogen chloride)
  C=CN/C(Br)=C(/C)CCl   barrier 68.4 ± 0.6 kcal/mol, ΔE 8.8 ± 0.6 kcal/mol  ([1,3] hydrogen shift)
  Br.C=C/N=C1/[C@@H](C)[C@@H]1Cl   barrier 79.1 ± 0.6 kcal/mol, ΔE 47.2 ± 0.6 kcal/mol  (loss of hydrogen bromide)
  CC(Br)CCl.[C-]#[N+]C=C   barrier 84.4 ± 0.6 kcal/mol, ΔE 29.6 ± 0.6 kcal/mol
  C/C=N/[C@@]1(Br)[C@H](C)[C@@H]1Cl   barrier 90.6 ± 0.6 kcal/mol, ΔE 13.8 ± 0.6 kcal/mol
  C/C=N/[C@@]1(Br)C[C@H]1CCl   barrier 91.2 ± 0.6 kcal/mol, ΔE 10.8 ± 0.6 kcal/mol
C[C@@]1(Br)P[C@@H]1C#CN
  CC(=P)C(Br)C#CN   barrier 35.7 ± 2.1 kcal/mol, ΔE 1.3 ± 0.6 kcal/mol
  Br.CC(=P)C=C=C=N   barrier 37.6 ± 2.1 kcal/mol, ΔE 15.2 ± 0.7 kcal/mol  (loss of hydrogen bromide)
  C[C@]1(Br)[C@H]2[C@H]([C]N)P21   barrier 41.7 ± 0.6 kcal/mol, ΔE 12.2 ± 0.6 kcal/mol
  CC(P)(Br)C=C=C=N   barrier 54.2 ± 0.6 kcal/mol, ΔE 3.0 ± 0.6 kcal/mol
NN[C@@]1(C=O)OCCC[C@H]1N
  N=CCCCO/C(=C/O)NN   barrier 49.0 ± 0.8 kcal/mol, ΔE 25.8 ± 0.8 kcal/mol
  N=C1CCCOC1(CO)NN   barrier 53.8 ± 0.8 kcal/mol, ΔE 1.0 ± 0.8 kcal/mol
  N.NNC1(C=O)C=CCCO1   barrier 78.3 ± 0.8 kcal/mol, ΔE 15.2 ± 0.8 kcal/mol  (loss of ammonia)
  C=CC[C@@H](N)[C@@](O)(C=O)NN   barrier 80.2 ± 0.8 kcal/mol, ΔE 8.8 ± 0.8 kcal/mol
  CCCOC(C=N)(C=O)NN   barrier 110.6 ± 0.8 kcal/mol, ΔE 21.9 ± 0.8 kcal/mol
O[C@@H]1C[C@]1([SiH3])C=S
  O=CC/C([SiH3])=C\S   barrier 4.0 ± 0.5 kcal/mol, ΔE -15.1 ± 0.5 kcal/mol
  OCCC([SiH3])=C=S   barrier 38.9 ± 2.1 kcal/mol, ΔE -9.1 ± 0.5 kcal/mol
  [SiH3][C@]12C[C@H]1O[C@@H]2S   barrier 49.7 ± 0.5 kcal/mol, ΔE 15.7 ± 0.5 kcal/mol
OCC/C(=C\Cl)NCF
  C=C(CCl)NCF.C=O   barrier 43.6 ± 0.6 kcal/mol, ΔE 20.1 ± 0.6 kcal/mol  (loss of formaldehyde)
  OCC/C(CCl)=N\CF   barrier 62.0 ± 0.6 kcal/mol, ΔE 1.9 ± 0.6 kcal/mol  ([1,3] hydrogen shift)
  C=C/C(=C\Cl)NCF.O   barrier 71.0 ± 0.6 kcal/mol, ΔE 11.1 ± 0.6 kcal/mol  (loss of water)
  C/C(=C\Cl)NCF.C=O   barrier 93.0 ± 0.6 kcal/mol, ΔE 20.2 ± 0.6 kcal/mol  (loss of formaldehyde)
  CC(O)/C(=C\Cl)NCF   barrier 97.1 ± 0.6 kcal/mol, ΔE -1.8 ± 0.6 kcal/mol
CC(Br)C(F)=S.S=C(Br)C1CS1
  C/C(Br)=C(\F)SS[C@@H](Br)[C@@H]1CS1   barrier 24.9 ± 0.8 kcal/mol, ΔE -14.6 ± 0.8 kcal/mol  (addition)
  C/C(Br)=C(\F)S[C@@](S)(Br)[C@H]1CS1   barrier 26.3 ± 0.8 kcal/mol, ΔE -7.3 ± 0.8 kcal/mol  (addition)
  C[C@@H](Br)[C@@](F)(S)S/C(Br)=C1/CS1   barrier 30.9 ± 0.8 kcal/mol, ΔE -3.3 ± 0.8 kcal/mol  (addition)
CC(S)OP(C)O
  CC(O)S.CP=O   barrier 43.1 ± 0.5 kcal/mol, ΔE 37.7 ± 0.5 kcal/mol
  CC=S.CP(O)O   barrier 43.2 ± 0.5 kcal/mol, ΔE 15.5 ± 0.5 kcal/mol
  C=COP(C)O.S   barrier 53.4 ± 0.5 kcal/mol, ΔE 23.7 ± 0.5 kcal/mol  (loss of hydrogen sulfide)
  C=PO.CC(O)S   barrier 68.0 ± 0.5 kcal/mol, ΔE 42.5 ± 0.5 kcal/mol
  C=POC(C)S.O   barrier 68.1 ± 0.5 kcal/mol, ΔE 42.0 ± 0.5 kcal/mol  (loss of water)
  C.CP(O)OC=S   barrier 91.7 ± 2.1 kcal/mol, ΔE 11.0 ± 0.5 kcal/mol  (loss of methane)